Calculated reaction path (gas phase, electronic energies; ±0.6 kcal/mol)

COCCC#N.[Br-] → COCCBr.[C-]#N (substitution at carbon)

Start (Å)
C -1.267 -0.120 1.815
O -0.284 0.508 1.035
C -0.084 -0.198 -0.179
C 0.950 0.530 -1.009
C 2.280 0.512 -0.402
N 3.336 0.490 0.070
H -1.412 0.479 2.711
H -0.957 -1.130 2.106
H -2.215 -0.196 1.273
H 0.249 -1.220 0.032
H -1.002 -0.255 -0.769
H 0.643 1.567 -1.148
H 0.967 0.061 -1.997
Br -1.013 -0.851 -3.568

Saddle point (Å), 57.0 kcal/mol above the start
C -1.470 -0.143 1.597
O -0.756 0.537 0.604
C -0.105 -0.374 -0.256
C 0.632 0.401 -1.309
C 2.609 0.401 -0.142
N 3.639 0.301 0.409
H -1.939 0.603 2.234
H -0.809 -0.770 2.208
H -2.249 -0.782 1.162
H 0.601 -0.982 0.312
H -0.842 -1.027 -0.734
H 0.737 1.461 -1.213
H 1.234 -0.118 -2.026
Br -1.091 0.669 -2.881

Product (Å), 43.4 kcal/mol from the start
C -1.383 0.130 1.754
O -0.881 0.847 0.660
C -0.044 0.021 -0.134
C 0.413 0.763 -1.349
C 2.684 -1.609 -1.356
N 2.811 -1.690 -0.189
H -2.017 0.804 2.330
H -0.578 -0.245 2.394
H -1.981 -0.726 1.423
H 0.854 -0.285 0.413
H -0.576 -0.893 -0.424
H 0.857 1.720 -1.095
H 1.106 0.144 -1.914
Br -1.077 1.193 -2.550

Changing bonds at start, saddle and product (Å; atoms numbered as listed): C4–C5 1.46, 2.30, 3.28; C4–Br14 3.51, 2.35, 1.96


CCCC(=C=CCl)C[SiH3] → C#C/C(=C/CC)C[SiH3].Cl (loss of hydrogen chloride)

Start (Å)
C -2.510 -1.469 -1.172
C -1.628 -0.674 -0.219
C -0.156 -0.982 -0.461
C 0.849 -0.199 0.377
C 2.132 -0.321 0.121
C 3.403 -0.419 -0.143
Cl 4.205 0.654 -1.264
C 0.385 0.741 1.463
Si 0.244 2.496 0.799
H -3.565 -1.274 -0.992
H -2.292 -1.211 -2.208
H -2.341 -2.540 -1.054
H -1.816 0.392 -0.351
H -1.898 -0.920 0.809
H 0.074 -0.816 -1.515
H 0.011 -2.047 -0.280
H 4.067 -1.150 0.291
H -0.566 0.420 1.883
H 1.113 0.759 2.275
H -0.591 2.511 -0.419
H -0.370 3.378 1.811
H 1.592 2.987 0.463

Saddle point (Å), 44.0 kcal/mol above the start
C -2.078 -1.220 -1.479
C -1.574 -0.818 -0.099
C -0.081 -1.037 0.002
C 0.714 -0.376 0.995
C 2.071 -0.680 0.937
C 3.004 -0.661 0.135
Cl 1.830 0.283 -2.061
C 0.270 0.816 1.710
Si 0.460 2.374 0.593
H -3.155 -1.086 -1.557
H -1.597 -0.619 -2.248
H -1.853 -2.267 -1.687
H -1.813 0.231 0.076
H -2.086 -1.396 0.674
H 0.501 -0.500 -0.898
H 0.239 -2.062 -0.177
H 3.930 -0.723 -0.384
H -0.780 0.765 1.992
H 0.892 1.012 2.581
H -0.374 2.224 -0.606
H -0.058 3.470 1.436
H 1.878 2.586 0.282

Product (Å), 6.8 kcal/mol from the start
C -2.199 -1.013 -1.375
C -1.761 -0.977 0.088
C -0.286 -1.170 0.215
C 0.574 -0.355 0.852
C 1.974 -0.655 0.801
C 3.166 -0.851 0.741
Cl 2.154 0.044 -2.684
C 0.199 0.914 1.574
Si 0.235 2.390 0.407
H -3.278 -0.892 -1.461
H -1.718 -0.216 -1.942
H -1.927 -1.962 -1.836
H -2.070 -0.037 0.543
H -2.273 -1.775 0.634
H 2.382 -0.282 -1.463
H 0.127 -2.043 -0.281
H 4.210 -1.045 0.710
H -0.794 0.831 2.016
H 0.901 1.090 2.389
H -0.765 2.185 -0.659
H -0.087 3.628 1.145
H 1.574 2.512 -0.198

Bond lengths, start to saddle to product (Å; atoms in order): C3–H15 1.09, 1.20, 3.27; C6–Cl7 1.75, 2.66, 3.68; Cl7–H15 4.39, 1.93, 1.28


C=C[C@@]1(S)C(=O)C(=O)[C@]1(F)Cl → C=CC(=S)C(F)(Cl)C(=O)C=O

Start (Å)
C -1.051 1.854 0.112
C 0.202 1.394 0.138
C 0.698 0.021 -0.254
S 2.264 0.193 -1.101
C 0.638 -0.764 1.100
O 1.371 -0.887 2.024
C -0.763 -1.327 0.676
O -1.720 -1.786 1.205
C -0.413 -0.924 -0.787
F -1.375 -0.424 -1.573
Cl 0.258 -2.376 -1.537
H -1.885 1.300 -0.285
H -1.251 2.842 0.499
H 0.986 2.006 0.565
H 2.696 -1.054 -0.881

Saddle point (Å), 45.9 kcal/mol above the start
C -1.128 2.187 -0.659
C 0.106 1.668 -0.446
C 0.531 0.308 -0.518
S 2.202 -0.031 -0.499
C 1.095 -1.450 1.568
O 1.437 -1.273 2.673
C -0.233 -1.535 0.856
O -1.094 -2.210 1.367
C -0.366 -0.900 -0.527
F -1.670 -0.573 -0.668
Cl 0.033 -2.082 -1.806
H -1.981 1.589 -0.928
H -1.265 3.253 -0.568
H 0.912 2.356 -0.219
H 2.079 -1.238 0.273

Product (Å), -1.7 kcal/mol from the start
C -1.113 1.952 0.083
C 0.113 1.799 -0.442
C 0.744 0.548 -0.854
S 2.329 0.498 -1.218
C 0.933 -1.811 1.299
O 0.835 -2.305 2.388
C -0.313 -1.224 0.607
O -1.375 -1.164 1.153
C -0.126 -0.712 -0.838
F -1.338 -0.436 -1.371
Cl 0.559 -2.070 -1.738
H -1.804 1.137 0.232
H -1.432 2.938 0.387
H 0.761 2.660 -0.546
H 1.886 -1.744 0.756

Bond lengths, start to saddle to product (Å; atoms in order): C3–C5 1.57, 2.79, 3.20; S4–H15 1.34, 1.44, 3.02; C5–H15 2.87, 1.64, 1.10